Computed reactions and their energies (gas phase, electronic energies; products apart; from a machine-learned potential)

C#COC(=C)/C=C/C
  C=C=CC(C)C=C=O   reaction energy -21.5 ± 0.3 kcal/mol  ([3,3] sigmatropic shift)
  C#C/C=C/C.C=C=O   reaction energy -1.6 ± 0.4 kcal/mol  (loss of ketene)
  C/C=C/C1=[O+][C-]=CC1   reaction energy +14.4 ± 0.3 kcal/mol  (ring closure (ring of 5))
  C#COC1=CC(C)C1   reaction energy +10.8 ± 0.3 kcal/mol  (ring closure (ring of 4))
  C#CO/C(C)=C/C=C   reaction energy +1.6 ± 0.3 kcal/mol  ([1,5] hydrogen shift)
O=CCB(O)S
  C=COB(O)S   reaction energy -15.4 ± 0.4 kcal/mol  ([1,3] shift of a group)
  C=CO.O=BS   reaction energy +30.6 ± 0.4 kcal/mol
  C=CO.OB=S   reaction energy +28.8 ± 0.4 kcal/mol
  OB1CC(S)O1   reaction energy 0.0 ± 0.4 kcal/mol
  O/C=C\B(O)S   reaction energy +3.6 ± 0.4 kcal/mol  ([1,3] hydrogen shift)
CC(C)C1=NOO1
  CC(C)C(=O)N=O   reaction energy -45.6 ± 2.1 kcal/mol  (ring opening)